Loss of hydrogen fluoride, calculated barrier and reaction energy (gas phase, no zero-point energy; products apart; closed-shell steps only; from a machine-learned potential, ±0.02 eV)

(barrier, reaction energy; eV)
OCC1(F)CN1 → F.OCC1=NC1: 2.27, 0.96
C/C=C(/CF)C(C)=N → C=CC(=C)C(C)=N.F: 3.01, 0.42
C#COC(F)=C=C(C)C#C → C#COC#CC(=C)C#C.F: 3.18, 1.09
ONC[C@@]1(O)C[C@@H]1CF → C=C1CC1(O)CNO.F: 3.24, 1.04
COCOC/C=C/F → C#CCOCOC.F: 3.38, 1.04
FC1CC(Cl)=C1Cl → ClC1=C(Cl)C=C1.F: 3.46, 2.19